Lowest calculated barriers found (electronic energies, gas phase; relative to the pair in contact; products in contact; closed-shell steps only; from a machine-learned potential)

reaction, barrier, reaction energy (kJ/mol)
NCC1C=CCC1.[Cl-] -> NC[CH-]/C=C\CCCl | 312 ± 2 | 225 ± 2
NCC1C=CCC1.[Cl-] -> [CH-]=CCCC(Cl)CN | 337 ± 2 | 306 ± 2
COC(=O)C1C=CCC1.[Cl-] -> CCl.O=C([O-])C1C=CCC1 | 269 ± 3 | 34 ± 3
COC(=O)C1C=CCC1.[Cl-] -> CO[C-]=O.ClC1C=CCC1 | 286 ± 3 | 255 ± 3
COC(=O)C1C=CCC1.[Cl-] -> [CH2-]/C=C\C(CCl)C(=O)OC | 319 ± 3 | 217 ± 3
COC(=O)C1C=CCC1.[Cl-] -> C1=CCC=C1.CO[C-]=O.Cl | 336 ± 3 | 310 ± 3
CC#CC1C=CCC1.[Cl-] -> C[C-]=C=C/C=C\CCCl | 242 ± 3 | 164 ± 3
CC#CC1C=CCC1.[Cl-] -> ClC1C=CCC1.[C-]#CC | 266 ± 3 | 222 ± 3
CC#CC1C=CCC1.[Cl-] -> C[C-]=C=CCC/C=C/Cl | 325 ± 3 | 245 ± 3
CC#CC1C=CCC1.[Cl-] -> CCl.[C-]#CC1C=CCC1 | 447 ± 3 | 231 ± 3
CC1C=CCC1.[Cl-] -> C[CH-]/C=C\CCCl | 311 ± 2 | 238 ± 2
CC1C=CCC1.[Cl-] -> [CH-]=CCCC(C)Cl | 334 ± 2 | 306 ± 2
CC1C=CCC1.[Cl-] -> [CH2-]CC(Cl)/C=C\C | 387 ± 2 | 348 ± 9
O=CC1C=CCC1.[C-]#N -> C#N.[O-]/C=C1\C=CCC1 | 48 ± 3 | 16 ± 3
O=CC1C=CCC1.[C-]#N -> N#C[C@H]1[CH-][C@@H](C=O)CC1 | 103 ± 3 | 74 ± 3
O=CC1C=CCC1.[C-]#N -> N#C[C@H]1[CH-][C@H](C=O)CC1 | 113 ± 3 | 72 ± 3
O=CC1C=CCC1.[C-]#N -> N#C[C@H]1[C@H]2CC[C@@H]1[C@@H]2[O-] | 114 ± 3 | 27 ± 3
O=CC1C=CCC1.[C-]#N -> N#C[C@H]1[C@H]2CC[C@@H]1[C@H]2[O-] | 121 ± 3 | 46 ± 3
O=CC1C=CCC1.[C-]#N -> N#C[C@H]1[CH-]CC[C@H]1C=O | 127 ± 3 | 108 ± 3
O=CC1C=CCC1.[C-]#N -> N#CCC/C=C\C=C\[O-] | 184 ± 3 | -39 ± 3
O=CC1C=CCC1.[C-]#N -> N=[C-][C@H]1C=CC[C@H]1C=O | 208 ± 3 | 191 ± 3
ClC1C=CCC1.[CH2-]C#N -> N#CCC1C=CCC1.[Cl-] | 35 ± 3 | -198 ± 3
ClC1C=CCC1.[CH2-]C#N -> N#CC[C@H]1[CH-]CC[C@@H]1Cl | 74 ± 3 | 38 ± 3
ClC1C=CCC1.[CH2-]C#N -> CC#N.ClC1C=[C-]CC1 | 91 ± 3 | 73 ± 3
ClCC1C=CCC1.[CH2-]C#N -> N#CCCC1C=CCC1.[Cl-] | 57 ± 3 | -225 ± 3
ClCC1C=CCC1.[CH2-]C#N -> N#CC[C@H]1CC[C@H]2C[C@@H]12.[Cl-] | 64 ± 3 | -207 ± 3
ClCC1C=CCC1.[CH2-]C#N -> CC#N.Cl[CH-]C1C=CCC1 | 81 ± 3 | 70 ± 3
ClCC1C=CCC1.[CH2-]C#N -> CC#N.ClCC1C=C[CH-]C1 | 92 ± 3 | 65 ± 3
ClCC1C=CCC1.[CH2-]C#N -> CC#N.ClCC1C=[C-]CC1 | 105 ± 3 | 93 ± 3
ClCC1C=CCC1.[CH2-]C#N -> N#CC[C@H]1[CH-]CC[C@@H]1CCl | 106 ± 3 | 55 ± 3
ClCC1C=CCC1.[CH2-]C#N -> CC#N.ClCC1[C-]=CCC1 | 108 ± 3 | 89 ± 3
ClCC1C=CCC1.[CH2-]C#N -> C=C/C=C\CCCC#N.[Cl-] | 196 ± 3 | -122 ± 3
C1=CCCC1.O=P([O-])(O)O -> O=P([O-])(O)OC1CCCC1 | 139 ± 3 | -39 ± 3
C#CC1C=CCC1.O=P([O-])(O)O -> C#C.O=P([O-])(O)OC1C=CCC1 | 288 ± 4 | 38 ± 4
C1=C[C@H]([C@H]2CO2)CC1.[F-] -> [O-][C@H](CF)[C@H]1C=CCC1 | 45 ± 3 | -37 ± 3
C1=C[C@H]([C@H]2CO2)CC1.[F-] -> [O-]C[C@H](F)[C@H]1C=CCC1 | 64 ± 3 | -26 ± 3
C1=C[C@H]([C@H]2CO2)CC1.[F-] -> C=C([O-])C1C=CCC1.F | 188 ± 9 | -141 ± 3
C1=C[C@H]([C@H]2CO2)CC1.[F-] -> [CH2-][C@H](/C=C\CF)[C@H]1CO1 | 276 ± 3 | 235 ± 3
FC(F)(F)OC1C=CCC1.[F-] -> C1=CCC=C1.F.[O-]C(F)(F)F | 28 ± 3 | -159 ± 3
FC(F)(F)OC1C=CCC1.[F-] -> FC1C=CCC1.[O-]C(F)(F)F | 33 ± 3 | -119 ± 3
FC(F)(F)OC1C=CCC1.[F-] -> C=C[CH-]/C=C\OC(F)(F)F.F | 201 ± 3 | 89 ± 3
FC(F)(F)OC1C=CCC1.[F-] -> [CH-]=CC(CCF)OC(F)(F)F | 241 ± 3 | 188 ± 3
FC(F)(F)OC1C=CCC1.[F-] -> C=C/C=C\CF.[O-]C(F)(F)F | 246 ± 3 | -35 ± 3
O=[N+]([O-])c1ccc(C2C=CCC2)cc1.[F-] -> F.[O-][N+]([O-])=C1C=CC(=C2C=CCC2)C=C1 | 22 ± 4 | -32 ± 4
O=[N+]([O-])c1ccc(C2C=CCC2)cc1.[F-] -> [O-][N+]([O-])=C1C=CC2(C=CCCC2F)C=C1 | 248 ± 4 | 37 ± 4